Lowest calculated barriers found (electronic energies, gas phase; products apart; from a machine-learned potential)

product, reaction energy, barrier (kcal/mol)

**CC(=O)OC1=C(C)CC1**
C=C(C)C(=C)OC(C)=O	-6.9 ± 0.4	36.2 ± 0.4  (ring opening)
C=C1CCC1=O.CC=O	+24.6 ± 0.4	66.4 ± 0.4  (loss of acetaldehyde)
C=C=O.CC1=C(O)CC1	+35.3 ± 0.4	71.7 ± 0.4  (loss of ketene)
CC(=O)CCC(C)=C=O	-3.0 ± 0.4	72.0 ± 0.4

* * *

**CC1C=NC(=O)C(=O)C1=O**
CC1C=NC(=O)C1=O.[C-]#[O+]	-4.9 ± 0.7	46.4 ± 0.7  (loss of carbon monoxide)
CC1=CN=C(O)C(=O)C1=O	-9.0 ± 0.7	66.7 ± 0.7  ([1,5] hydrogen shift)
C/C(=C/N=C=O)C(=O)C=O	-4.9 ± 0.7	70.9 ± 1.0
[C-]#[N+]C(=O)C(=O)C(=O)CC	+19.8 ± 0.7	77.7 ± 0.7
O=C=NCC1CC(=O)C1=O	-2.7 ± 0.7	82.1 ± 2.1
O=C1C(=O)[C@H]2C[C@H]2N=C1O	+3.4 ± 0.7	88.3 ± 2.2